Calculated barriers for different R in [R]CC(=O)OC(C)=O ([1,3] hydrogen shift) (gas phase, no zero-point energy; closed-shell steps only; lowest routes found; machine-learned potential)

R = difluoromethyl: CC(=O)OC(=O)CC(F)F → C=C(O)OC(=O)CC(F)F

| R | barrier (kcal/mol) | reaction energy (kcal/mol) |
|---|---|---|
| isopropyl | 74.7 ± 0.4 | 20.5 ± 0.4 |
| allyl | 74.8 ± 0.4 | 19.9 ± 0.4 |
| vinyl | 75.0 ± 0.4 | 18.6 ± 0.4 |
| propargyl | 75.1 ± 0.4 | 18.1 ± 0.4 |
| silyl | 75.1 ± 0.6 | 18.6 ± 0.6 |
| tert-butyl | 75.2 ± 0.5 | 20.5 ± 0.4 |
| isopropenyl | 75.2 ± 0.4 | 17.8 ± 0.4 |
| methylthio | 75.2 ± 0.6 | 21.6 ± 0.6 |
| methoxycarbonyl | 75.5 ± 0.5 | 17.7 ± 0.4 |
| difluoromethyl | 75.6 ± 0.7 | 20.1 ± 0.7 |
| 2-hydroxyethyl | 75.7 ± 0.4 | 19.6 ± 0.4 |
| acetoxy | 75.9 ± 0.5 | 20.0 ± 0.4 |
| 4-pyridyl | 76.1 ± 0.9 | 17.8 ± 0.9 |
| 4-methoxyphenyl | 76.2 ± 0.6 | 21.4 ± 0.6 |
| propynyl | 76.5 ± 0.4 | 20.2 ± 0.4 |
| amino | 76.7 ± 0.6 | 20.1 ± 0.6 |
| trimethylsilyl | 76.8 ± 0.8 | 16.7 ± 0.8 |
| 2-oxopropyl | 76.8 ± 0.5 | 18.4 ± 0.4 |
| trifluoromethyl | 77.0 ± 0.8 | 19.4 ± 0.8 |
| 2-furyl | 78.0 ± 0.5 | 19.6 ± 0.5 |
| dimethylphosphino | 78.0 ± 0.7 | 18.4 ± 0.7 |
| trifluoromethoxy | 78.1 ± 0.8 | 20.5 ± 0.8 |
| cyano | 78.2 ± 0.6 | 20.8 ± 0.6 |
| methoxy | 78.7 ± 0.4 | 19.8 ± 0.4 |